[1,4] hydrogen shift: 12 computed examples (gas phase, no zero-point energy; closed-shell steps only)

(reaction energy, barrier; kcal/mol)
- C=C(O/C(O)=C\Br)N(C)C → [CH2-]/[N+](C)=C(\C)O/C(O)=C\Br: 32.4 ± 0.7, 53.7 ± 0.7
- O=C(O)C1=NCCNC1 → OC(O)=C1C=[NH+]CC[N-]1: 55.6 ± 2.1, 63.9 ± 0.7
- CC(C)=CSN → CC(C)C=S=N: 20.5 ± 0.4, 78.0 ± 0.4
- CC(=S)/C(ON)=C(/N)ON → CC(=S)C(ON)C(=[NH2+])O[NH-]: 25.8 ± 0.7, 42.4 ± 0.7
- C/C=C\C=C=C(N)N(C)C → C=[N+](C)[C-](N)/C=C\C=C/C: 8.7 ± 0.7, 33.4 ± 0.7
- C/C(Br)=N\C(O)=C\S → CC(Br)/N=C(\[O-])C=[SH+]: 32.2 ± 0.6, 59.3 ± 2.1
- CN/C(O)=C(/COC)N=O → C/[NH+]=C(O)/C(=C\OC)[N-]O: 27.3 ± 0.7, 37.6 ± 0.7
- CC(O)/C(=C/F)OP → CC(O)/C(CF)=[O+]/[PH-]: 27.3 ± 2.1, 46.3 ± 0.6
- C=C(NN)C(F)(F)[SiH3] → C/C(=[NH+]/[NH-])C(F)(F)[SiH3]: 11.9 ± 0.6, 74.4 ± 0.6
- CC1=NCNS1 → CC1=S=NCN1: 32.3 ± 0.4, 66.9 ± 0.4
- C=C(NN)C1(C)CNC(N)=N1 → C/C(=[NH+]\[NH-])C1(C)CNC(N)=N1: 9.6 ± 0.8, 43.4 ± 0.8
- C=N/C(C)=C(\C)N[SiH3] → C=[NH+][C-](C)C(=C)N[SiH3]: 20.7 ± 0.6, 37.5 ± 0.6